Computed reactant, transition state and product (electronic energies, gas phase; ±0.4 kcal/mol)

C[C@@H]1C=C[C@H](C2CC2)C=C1 → C[C@@H]1[C@@H]2C=C(C3CC3)C[C@H]12

Start (Å)
C 0.028 -0.884 1.065
C 0.631 -1.830 0.343
C 0.533 -1.940 -1.148
C -0.390 -0.908 -1.722
C -0.992 0.041 -1.004
C -0.829 0.198 0.478
C 1.919 -1.838 -1.795
C -0.264 1.564 0.812
C -1.182 2.750 0.865
C -0.588 2.197 2.133
H 0.164 -0.861 2.139
H 1.250 -2.565 0.844
H 0.135 -2.933 -1.394
H -0.546 -0.942 -2.795
H -1.626 0.767 -1.499
H -1.821 0.152 0.946
H 2.586 -2.610 -1.412
H 2.360 -0.865 -1.577
H 1.851 -1.949 -2.877
H 0.731 1.741 0.422
H -2.233 2.571 0.688
H -0.815 3.698 0.503
H -1.247 1.651 2.795
H 0.177 2.773 2.629

Saddle point (Å), 63.8 kcal/mol above the start
C 0.196 -0.770 0.967
C 0.259 -2.039 0.358
C 0.383 -2.084 -1.135
C -0.686 -1.134 -1.612
C -0.778 0.122 -1.083
C -0.154 0.419 0.156
C 1.774 -1.674 -1.611
C 0.039 1.783 0.693
C -1.098 2.763 0.723
C -0.568 2.190 2.010
H 0.592 -0.607 1.966
H 0.182 -2.936 0.956
H 0.163 -3.088 -1.498
H -1.366 -1.444 -2.397
H -1.427 0.865 -1.530
H -0.939 -0.422 1.099
H 2.524 -2.384 -1.262
H 2.026 -0.687 -1.218
H 1.814 -1.621 -2.701
H 1.016 2.211 0.494
H -2.060 2.409 0.387
H -0.886 3.798 0.502
H -1.185 1.467 2.524
H 0.009 2.835 2.655

Product (Å), 10.0 kcal/mol from the start
C 0.318 -0.860 1.007
C -0.098 -2.020 0.118
C 0.481 -2.105 -1.266
C -0.863 -1.431 -1.056
C -0.857 0.036 -0.826
C -0.199 0.369 0.294
C 1.728 -1.368 -1.671
C 0.044 1.720 0.836
C -0.853 2.866 0.476
C -0.921 2.276 1.857
H 1.402 -0.807 1.144
H -0.433 -2.937 0.582
H 0.391 -3.092 -1.704
H -1.741 -1.911 -1.464
H -1.304 0.743 -1.508
H -0.121 -0.938 2.005
H 2.611 -1.854 -1.254
H 1.715 -0.337 -1.329
H 1.833 -1.359 -2.756
H 1.083 1.967 1.011
H -1.678 2.661 -0.189
H -0.407 3.842 0.362
H -1.781 1.667 2.091
H -0.520 2.849 2.679

Bond lengths, start to saddle to product (Å; atoms in order): C6–H16 1.10, 1.49, 2.16; C1–H16 2.12, 1.19, 1.09; C2–C4 2.48, 2.37, 1.52